Computed reactions, easiest found (gas phase, electronic energies; products apart; closed-shell steps only; ±0.5 kcal/mol)

reaction, reaction energy, barrier (kcal/mol)
CCC(=C(C)C)/C(C)=C\O -> CC/C(=C(\C)C=O)C(C)C | -3.4 | 27.8
CCC(=C(C)C)/C(C)=C\O -> CC.CC(C)=C=C(C)C=O | 23.2 | 79.7
CC(F)C/C=N\N -> C/C=C/C=N\N.F | 12.4 | 59.8
CC(F)C/C=N\N -> C=CC/C=N\N.F | 17.5 | 62.5
CC(F)C/C=N\N -> C=CF.C=CNN | 36.9 | 74.0
CC(F)C/C=N\N -> CC(F)C[C]NN | 39.7 | 81.6
CC(F)C/C=N\N -> CC(C)F.[C-]#[N+]N | 33.5 | 92.9
NNC1(Br)CC(F)=C1O -> C=C(F)/C(O)=C(/Br)NN | -3.3 | 35.8
NNC1(Br)CC(F)=C1O -> NNC(Br)CC(F)=C=O | 3.0 | 86.8